Calculated reactions (gas phase, no zero-point energy; relative to separate molecules; ±4 kJ/mol)

product, barrier (kJ/mol)

CC(O)(Cl)N1OO1.CCC1=C(C)N1
CC(O)(Cl)N=O.CC[C@@]12N[C@]1(C)O2	14
CC(O)(Cl)[N+](=O)O.CCC1=C(C)[N-]1	31